[3,3] sigmatropic shift: 15 computed examples (electronic energies, gas phase; from a machine-learned potential)

(barrier, reaction energy; kcal/mol)
C=CCO/C=C/C=O>>C=CCC(C=O)C=O  35.8 ± 0.3  -10.1 ± 0.3
C#CC(C=C)O/C=C/C(=O)O>>C=CC=C=CC(C=O)C(=O)O  29.9 ± 0.5  -18.3 ± 0.5
C=CC(CCl)O/C=C/SC>>CSC(C=O)C/C=C/CCl  29.3 ± 0.7  -17.5 ± 0.7
C=CC(C#CC)O/C=C/CN>>C=CC=C=C(C)C(C=O)CN  28.7 ± 0.8  -23.6 ± 0.8
C=CC(O/C=C\O)c1ccncc1>>O=CC(O)C/C=C\c1ccncc1  29.2 ± 0.9  -19.9 ± 0.9
C=CCO/C=C/C>>C=CCC(C)C=O  30.2 ± 0.3  -17.6 ± 0.3
C=CC(OC)O/C=C\C(C)=O>>CO/C=C/CC(C=O)C(C)=O  25.7 ± 0.5  -12.9 ± 0.4
C=CC(CC#N)O/C=C/CCl>>C=C=NC/C=C\O/C=C/CCl  53.2 ± 0.8  +31.1 ± 0.8
C=C[C@H](O/C=C/[C@H]1CO1)[C@H]1CO1>>O=C[C@H](C/C=C/[C@H]1CO1)[C@H]1CO1  33.7 ± 0.5  -18.1 ± 0.5
C=CC(O/C=C/C#N)C(C)C>>CC(C)/C=C\CC(C#N)C=O  34.5 ± 0.8  -10.3 ± 0.8
C=CC(O/C=C/CO)c1cccs1>>C=C/C=C1\SC=C[C@H]1[C@H](C=O)CO  35.0 ± 0.9  -4.8 ± 0.9
C=CC(C=O)O/C=C\F>>C=C/C=C/OC(F)C=O  33.1 ± 0.6  -10.5 ± 0.6
C=CC/C=C/OC(C=C)CN>>C=CCC(C=O)C/C=C\CN  38.7 ± 0.8  -13.4 ± 0.8
C=C1CC1C(O)=C=O>>C=C1C=C(O)C(=O)C1  26.2 ± 0.3  -64.5 ± 0.3
C=CC(CN)O/C=C/N(C)C>>CN(C)C(C=O)C/C=C\CN  34.8 ± 0.8  -14.0 ± 0.8